Computed reactions and their energies (gas phase, no zero-point energy; products apart; machine-learned potential, ±0.5 kcal/mol)

**C=CPC(C)(C)O**

| product | reaction energy (kcal/mol) | kind |
|---|---|---|
| CC(C)=O.CC=P | 9.0 | loss of acetone |
| C=CP=C(C)C.O | 10.4 | loss of water |
| C=C(C)O.CC=P | 20.0 |  |
| CC1(C)OCCP1 | -11.5 |  |


**CC1=C=C[C@@](N)(O)[C@@H](C)C1**

| product | reaction energy (kcal/mol) | kind |
|---|---|---|
| C#C[C@@H](C)C[C@H](C)C(N)=O | -32.3 |  |
| CC1=C=CC(=O)C(C)C1.N | 4.1 | loss of ammonia |
| C=C=C(C)CC(C)C(N)=O | -31.7 |  |
| CC1=C=CC(=N)C(C)C1.O | 8.7 | loss of water |


**CC(=O)CP(O)O**

| product | reaction energy (kcal/mol) | kind |
|---|---|---|
| C=C(C)OP(O)O | 0.7 | [1,3] shift of a group |
| CC(=O)CP([O-])[OH2+] | 25.1 | [1,3] hydrogen shift |
| CC(=O)CP=O.O | 39.6 | loss of water |
| CC(=O)/C=P\O.O | 32.5 | loss of water |
| C/C(O)=C/P(O)O | 10.6 | [1,3] hydrogen shift |